Isomers by computed energy, eV (gas phase, no zero-point energy; best shapes found; from a machine-learned potential, ±0.03 eV)

C=C1CC[C@](N)(CC)[C@@H]1SN < CCC(N)(C=C=CSN)CC < C#CC(SN)C(N)(CC)CC < CCC1(N)C(C)C[C-]2C1[S+]2N < C=C1C(C(N)(CC)CC)S1=N
0.00, 1.22, 1.37, 2.30, 2.61

C=CC1(F)COCCO1 < C[C@H]1[C@@H]2COC[C@@]1(F)O2 < C=COCC(O)(F)C=C < FC/C=C1\COCCO1 < C=COC(F)(C=C)CO < C=C/C(F)=C/OCCO < C=C/C(F)=C\OCCO
0.00, 0.07, 0.36, 0.38, 0.55, 0.69, 0.75

O=CB1CSCCN1 < C=NB(CC=O)SC < C=NB1OC1CSC < C=NB(C=O)CSC
0.00, 0.24, 1.19, 1.31

CC1(F)CC=C(CN)N1 < C[C@]1(F)CC[C@@]2(CN2)N1 < C=C[C-](CN)/[NH+]=C(/C)F < CC1(F)CC=C([CH-]N)[NH2+]1
0.00, 0.69, 2.29, 2.70